Calculated reactions, lowest barriers found (gas phase, electronic energies; relative to separate molecules; products apart, ions in contact; ±0.7 kcal/mol)

N=Cc1ccco1.c1cc[nH]c1
1. N[C@@H](c1ccco1)[C@@H]1C=CN=C1; activation energy 29.1 kcal/mol   ΔE 0.0 kcal/mol  (addition)
2. N=C[C@@]12C=C[C@@H](O1)[C@@H]1NC=C[C@@H]12; activation energy 35.1 kcal/mol   ΔE 13.3 kcal/mol  ([4+2] cycloaddition)
3. N/C=C1/OC=CC1n1cccc1; activation energy 36.1 kcal/mol   ΔE 0.9 kcal/mol  (addition)
4. C1=CO/C(=C/Nc2ccc[nH]2)C1; activation energy 55.1 kcal/mol   ΔE 4.0 kcal/mol  (addition)

N=CBr.c1cc[nH]c1
1. C#N.C1=CC[NH+]=C1.[Br-]; activation energy 22.3 kcal/mol   ΔE 0.3 kcal/mol  (loss of bromide)
2. Br.N=Cc1ccc[nH]1; activation energy 34.8 kcal/mol   ΔE -11.5 kcal/mol
3. Br.N=Cn1cccc1; activation energy 35.3 kcal/mol   ΔE -4.2 kcal/mol
4. N=C[C@@H]1C=CN[C@@H]1Br; activation energy 38.8 kcal/mol   ΔE -1.6 kcal/mol
5. N=C(Br)C1C=CCN1; activation energy 49.1 kcal/mol   ΔE -1.2 kcal/mol  (addition)